Isomers by computed energy, kJ/mol (electronic energies, gas phase; best shapes found; ±3 kJ/mol)

[BH3-]C(C=[OH+])S(C)(=O)=O  0
[BH3-]/C(=C/O)S(C)(=O)=[OH+]  64
[BH3-]C(C=[OH+])S(=C)(=O)O  208

C=C1CNSC1  0
C=C(C=S)CN  3
NCC1=CSC1  24
C=C1CNC1S  66

C[C@H]1CN[C@](C)(C=O)C1  0
C[C@@]12CN[C@@](C)(C1)[C@@H]2O  58
C=NC(C)(C=O)CCC  69
C[C@H]1C[NH2+][C@](C)([C-]=O)C1  227

C=CC(=C=CC)/C(C)=N/C  0
C=CC(=C1CC1)/C(C)=N/C  28
C=C/C(C1=CC1)=C(\C)NC  76
C=C(NC)/C(=C\C)C1=CC1  82